Calculated relative energies of isomers, kcal/mol (electronic energies, gas phase; best shapes found; machine-learned potential)

N=C(Cl)CNCF  0.0
C=NC(N)(Cl)CF  8.9 ± 0.5
NC1(Cl)CN1CF  22.1 ± 0.5

CC1(C=O)CCCCC1  0.0
C=C1CCC[C@H](C)[C@@H]1O  8.7 ± 0.4
C[C@]12CCC[C@H](C1)[C@@H]2O  18.0 ± 0.4
C=C[C@@]1(C)C[C@@H](C)[C@@H]1O  31.7 ± 0.4

C/C=C/c1cccc([O-])c1  0.0
C=CCc1cccc([O-])c1  4.8 ± 0.4
C=CCc1[c-]c(O)ccc1  40.3 ± 0.4
C=CCc1cc[c-]c(O)c1  43.2 ± 0.4
C=CCc1c[c-]cc(O)c1  53.4 ± 0.4

CC(=O)C=S  0.0
C=C(O)C=S  1.7 ± 0.4
CC1OC1=S  17.2 ± 0.4
CC(O)=C=S  17.3 ± 0.4
CC([O-])=C=[SH+]  41.8 ± 0.4
OC1=C(S)C1  44.9 ± 0.4
CC([S-])=C=[OH+]  48.5 ± 0.4

CP1S[C@H](S)[C@]1(F)SC#N  0.0
CP(SC=S)C(F)SC#N  4.4 ± 0.7
CP(S)C(F)(C=S)SC#N  7.4 ± 0.7

C=C1OC=C(C)C1(C)C  0.0
C=C(C)/C(C)=C(/C)C=O  2.9 ± 0.4
C=C1OC[C@]2(C)C[C@]12C  6.8 ± 0.4
C=C1C(C)(C)C1(C)C=O  22.3 ± 0.4

CC(Cl)(ON)C(N)=O  0.0
CC(Cl)(ON)C(=N)O  13.2 ± 0.6
C[C@]1(Cl)ON[C@@]1(N)O  23.0 ± 0.6

C#CC1=C(N)C=COC(C)C1  0.0
C=C=C1CC(C)OC=CC1=N  2.6 ± 0.8
C#CC(/C=C\C)=C(\N)CC=O  7.6 ± 0.8
C#CC(/C=C\C)/C(N)=C\C=O  11.6 ± 0.8
C#CC1=CC(C)OCC=C1N  12.0 ± 0.8

CCOCNC(=O)O  0.0
CCONCC(=O)O  44.8 ± 0.6
CCONC=C(O)O  66.0 ± 0.6
CCON1CC1(O)O  78.6 ± 0.6

C[C@H]1CC[C@@H](C)C(=N)C1  0.0
CC1=C(CN)C(C)CC1  9.7 ± 0.6
C/N=C1/[C@@H](C)CC[C@H]1C  10.2 ± 0.6
C[C@H]1CC[C@@H](C)[C@@]12CN2  24.2 ± 0.6
CCCCC(C)C1=NC1  43.6 ± 0.6